Isomers, calculated energies in kcal/mol (gas phase, electronic energies; best shapes found; from a machine-learned potential, ±0.6 kcal/mol)

isomer,energy
C=C/N=C\C(=C)F,0.0
C=C=N/C=C(\C)F,1.1
C#C/N=C/C(C)F,14.6
C=[C-]/[NH+]=C/C(=C)F,43.9

isomer,energy
C[C@H]1SCO[C@]1(Cl)CO,0.0
C[C@H]1OC[C@H](Cl)OCS1,14.7
C=C(Cl)OCSC(C)O,23.5

isomer,energy
NCC1(Br)CCCC1,0.0
CC1(Br)CCCNC1,0.6
C[C@H]1C[C@](C)(Br)CN1,2.7
C[C@H]1C[C@@](C)(Br)CN1,2.8
C=CCC(C)(Br)CN,15.9

isomer,energy
CC(C)=C(CO)CON,0.0
CC(C)C1(CO)CON1,2.6
CC(C)C1(CON)CO1,9.2

isomer,energy
O=COC1CCCC1=O,0.0
O=COC1CCC=C1O,5.7
O=COC1=C(O)CCC1,8.4
O=C1C[C@H]2C[C@@H]1O[C@@H]2O,8.9

isomer,energy
NOC1=C(O)[SiH2]C(=O)CC1,0.0
NOC1CCC(=O)[SiH2]C1=O,0.6
CCC(ON)C(=O)[SiH]=C=O,17.4